Loss of ketene, calculated barrier (electronic energies, gas phase; closed-shell steps only)

(barrier; kcal/mol)
- C=C(O)N(C)C=O → C/N=C/O.C=C=O: 28.1 ± 0.5
- CC(=O)P1CCCC(N)C1=O → C=C=O.NC1CCCP=C1O: 43.4 ± 0.8
- C=C(O)N(C)C=O → C=C=O.CNC=O: 50.6 ± 0.5
- C=C(O)N(C)C=O → C/N=C\O.C=C=O: 57.6 ± 0.5
- C#C/C(=C\C)C(=C)O → C=C=C=CC.C=C=O: 59.8 ± 0.4
- CC(=O)C(O)(P)C#N → C=C=O.N=C=C(O)P: 74.2 ± 0.6
- CC(=O)C#CN=N → C#CN=N.C=C=O: 86.1 ± 0.5
- C=C(O)C/C(=C/N)CC(N)=S → C/C(=C/N)CC(N)=S.C=C=O: 86.9 ± 0.8
- C=C(O)CC(C)(C)N → C=C=O.CC(C)(C)N: 94.2 ± 0.6
- C=C(C)C(=O)C(=C)O → C=C(C)C=O.C=C=O: 102.6 ± 0.3